Calculated barriers (electronic energies, gas phase; closed-shell steps only; ±0.7 kcal/mol)

CC(C)COC(=S)C(C)O
- CC(C)CO[C@@]1(S)O[C@@H]1C: barrier 57 kcal/mol
- C/C(O)=C(\S)OCC(C)C: barrier 68 kcal/mol
- CC(C)C=O.CC(O)C=S: barrier 71 kcal/mol

C[C@@]1(CO)CCC[C@@H](O)C1
- CC(C)(CO)CCCC=O: barrier 92 kcal/mol
- C=O.C[C@H]1CCC[C@@H](O)C1: barrier 97 kcal/mol